Computed activation energies (electronic energies, gas phase; relative to separate molecules; closed-shell steps only)

Reactions of CC[C@@H](CBr)C[C@](C)(S)CO

| product | barrier (kcal/mol) | kind |
|---|---|---|
| C=C(CO)CC(CC)CBr.S | 63.9 ± 0.8 | loss of hydrogen sulfide |
| CCC(CBr)C/C(C)=C\O.S | 73.8 ± 0.8 | loss of hydrogen sulfide |
| CCC(/C=C(\C)CO)CBr.S | 74.2 ± 0.8 | loss of hydrogen sulfide |
| C.CCC(CBr)CC(=S)CO | 88.1 ± 2.2 | loss of methane |
| C=C(CC)CBr.CC(S)CO | 105.8 ± 0.8 |  |


Reactions of BrCC1C=N1.C=C(C)OCS

| product | barrier (kcal/mol) | kind |
|---|---|---|
| C=C(C[C@@H]1N[C@H]1CBr)OCS | 20.9 ± 0.8 | addition |
| CC(C)(OCS)C1N=C1CBr | 36.4 ± 0.8 | addition |
| C=C(CN1CC1CBr)OCS | 36.8 ± 0.8 | addition |
| CC(C)(OCS)N1C=C1CBr | 44.5 ± 0.8 | addition |


Reactions of O=CNC(=O)F.Oc1ccco1

| product | barrier (kcal/mol) | kind |
|---|---|---|
| O=C(F)N[C@@H](O)[C@H]1C=COC1=O | 19.3 ± 0.8 | addition |
| O=CN[C@@](O)(F)[C@@H]1C=COC1=O | 20.7 ± 0.8 | addition |
| O=CN[C@@](O)(F)[C@H]1C=COC1=O | 21.3 ± 0.8 | addition |
| O=C(F)NC(O)Oc1ccco1 | 37.0 ± 0.9 | addition |
| O=CN[C@@]1(F)O[C@H]2C=C[C@]1(O)O2 | 39.1 ± 0.8 | [4+2] cycloaddition |
| O=C/N=C(\O)F.O=C1C=CCO1 | 42.1 ± 0.8 |  |
| O=C(F)/N=C\OC1C=C(O)OC1 | 42.3 ± 0.8 | addition |
| O=CNC(O)(F)Oc1ccco1 | 43.5 ± 0.8 | addition |


Reactions of CSC([O-])(F)CN(C)C

| product | barrier (kcal/mol) | kind |
|---|---|---|
| CSC(=O)CN(C)C.[F-] | 10.1 ± 0.7 | dissociation |
| CSC([O-])(CF)N(C)C | 47.0 ± 0.6 |  |


Reactions of CC=C=C=C=O

| product | barrier (kcal/mol) | kind |
|---|---|---|
| C=CC#CC=O | 58.4 ± 0.3 | [1,5] hydrogen shift |
| CC1=CC1=C=O | 63.3 ± 0.3 |  |
| C=CC1=CC1=O | 70.7 ± 0.3 |  |
| C=CC#C[C]O | 89.7 ± 0.3 | [1,6] hydrogen shift |


Reactions of CN=C=C(S)C#N

| product | barrier (kcal/mol) | kind |
|---|---|---|
| C[NH+]=C=C([S-])C#N | 44.9 ± 0.6 | [1,4] hydrogen shift |
| C/N=C1\SC1C#N | 47.8 ± 0.5 |  |
| C/N=C/C(=S)C#N | 56.8 ± 2.1 | [1,3] hydrogen shift |
| CN=C=C1SC1=N | 71.1 ± 0.5 |  |
| C=N/C=C(/S)C#N | 76.0 ± 0.5 | [1,3] hydrogen shift |